[R]COC(=O)OC with methanethiol (addition): calculated barriers against R (electronic energies, gas phase; relative to separate molecules; lowest routes found; ±3 kJ/mol)

R = carboxymethyl: COC(=O)OCCC(=O)O.CS → COC(O)(OCCC(=O)O)SC

| R | barrier (kJ/mol) | reaction energy (kJ/mol) |
|---|---|---|
| 2-hydroxyethyl | 168 | 41 |
| carboxymethyl | 169 | 41 |
| H | 170 | 41 |
| hydroxymethyl | 170 | 37 |
| cyclobutyl | 171 | 39 |
| isopropyl | 172 | 40 |
| propargyl | 173 | 38 |
| carbamoyl | 174 | 34 |
| silyl | 175 | 36 |
| dimethylphosphino | 176 | 49 |
| phenyl | 176 | 42 |
| 2-furyl | 177 | 37 |
| allyl | 177 | 39 |
| phenoxy | 180 | 34 |
| bromo | 185 | 31 |